Calculated reaction energies (gas phase, electronic energies; products apart; machine-learned potential, ±2 kJ/mol)

reaction, reaction energy (kJ/mol)
CC(S)=C=CCCl -> CC(=S)/C=C\CCl | -63
CC(S)=C=CCCl -> CC1=C(CCCl)S1 | 41
CC(S)=C=CCCl -> CC#C/C=C\Cl.S | 74
CC(S)=C=CCCl -> C.S=C=C=CCCl | 85
CC(S)=C=CCCl -> C#CC(C)=S.CCl | 95